Calculated reaction energies (electronic energies, gas phase; reactants and products apart; closed-shell steps only)

N#Cc1ccc(/[CH:1]=C/C=[CH2:2])cc1.O[NH2:3]>>N#Cc1ccc([CH:1](/C=C\[CH3:2])[NH:3]O)cc1
broken N3–H4; formed C1–N3, C2–H4
ΔE = -13.9 ± 1.0 kcal/mol

CC1CNN[CH2:1][N:2]1[OH:3]>>CC1CNN[CH:1]=[N:2]1.[OH2:3]
broken C1–H4, N2–O3; formed O3–H4
ΔE = -31.3 ± 0.6 kcal/mol

C[CH:1]1CNNC[N:2]1[OH:3]>>C[C:1]1=[N:2]CNNC1.[OH2:3]
broken C1–H4, N2–O3; formed O3–H4
ΔE = -24.5 ± 0.6 kcal/mol

CC1C[NH:1]N[CH2:2]N1O>>CC1C[NH2+:1]N[CH-:2]N1O
broken C2–H3; formed N1–H3
ΔE = 70.3 ± 0.6 kcal/mol

C[CH:1]1[CH2:2]NNC[N:3]1[OH:4]>>C[CH:1]([N:3]1CNN[CH2:2]1)[OH:4]
broken C1–C2, N3–O4; formed C1–O4, C2–N3
ΔE = -26.4 ± 0.6 kcal/mol

O[N:3]1CNNC[CH:2]1[CH3:1]>>O[NH:3]CNNC[CH:2]=[CH2:1]
broken C1–H4, C2–N3; formed N3–H4
ΔE = 23.3 ± 0.6 kcal/mol

C/C(=[CH:1]\c1ccncc1)[CH2:2][O:3][CH3:4]>>CC([CH2:1]c1ccncc1)=[CH2:2].[O:3]=[CH2:4]
broken C2–O3, C4–H5; formed C1–H5
ΔE = 10.0 ± 0.8 kcal/mol

COC/C(=C/c1ccnc[cH:2]1)[CH3:1]>>COCC(/C=C1/C=CN=C[CH2:2]1)=[CH2:1]
broken C1–H3; formed C2–H3
ΔE = 29.2 ± 0.8 kcal/mol

C/C(=C\c1ccncc1)[CH2:1][O:2][CH3:3]>>C/C(=C\c1ccncc1)[CH:1]=[O:2].[CH4:3]
broken C1–H4, O2–C3; formed C3–H4
ΔE = -5.6 ± 0.8 kcal/mol

C=C([CH3:1])[N:2](C)C>>C=C([CH2-:1])[NH+:2](C)C
broken C1–H3; formed N2–H3
ΔE = 57.4 ± 0.4 kcal/mol